Lowest calculated barriers found (gas phase, electronic energies; relative to separate molecules; ±4 kJ/mol)

reaction, reaction energy, barrier (kJ/mol)
CO/C=C\CS.O[C@H]1[C@@H]2C[C@]12Br >> CO[C@@H](CCS)O[C@H]1[C@@H]2C[C@@]21Br  -55  157
CO/C=C\CS.O[C@H]1[C@@H]2C[C@]12Br >> COC[C@@H](CS)O[C@H]1[C@@H]2C[C@@]21Br  -60  226